Computed activation energies (gas phase, no zero-point energy; relative to separate molecules; closed-shell steps only)

Reactions of O=C1NC(=O)C(C(F)(F)F)N1

| product | barrier (kJ/mol) | kind |
|---|---|---|
| O=C1N=C(O)NC1C(F)(F)F | 232 ± 3 | [1,3] hydrogen shift |
| O=C1NC(O)=NC1C(F)(F)F | 235 ± 3 | [1,3] hydrogen shift |
| O=C1N=C(O)C(C(F)(F)F)N1 | 242 ± 3 | [1,3] hydrogen shift |
| F.O=C1NC(=O)C(=C(F)F)N1 | 320 ± 3 | loss of hydrogen fluoride |
| O=c1[nH]c(O)c(C(F)(F)F)[nH]1 | 322 ± 3 | [1,3] hydrogen shift |
| NC(=O)C(N=C=O)C(F)(F)F | 355 ± 3 |  |
| NC(C(=O)N=C=O)C(F)(F)F | 374 ± 3 |  |

Reactions of CCC(=O)NCCC(=O)O

| product | barrier (kJ/mol) | kind |
|---|---|---|
| CC/C(O)=N\CCC(=O)O | 209 ± 3 | [1,3] hydrogen shift |
| C=C(O)O.C=NC(=O)CC | 258 ± 3 |  |
| C/C=C(\O)NCCC(=O)O | 315 ± 3 | [1,3] hydrogen shift |
| C=CC(=O)O.CCC(N)=O | 316 ± 3 |  |
| CCNC(=O)CC.O=C=O | 321 ± 3 | loss of carbon dioxide |
| CC.O=C=NCCC(=O)O | 371 ± 3 | loss of ethane |

Reactions of C=C(C)CC(=O)NCS(C)=O

| product | barrier (kJ/mol) | kind |
|---|---|---|
| C=C(C)CC(=O)NC[S+]([CH2-])O | 209 ± 3 | [1,3] hydrogen shift |
| CC(C)=CC(=O)NCS(C)=O | 300 ± 3 |  |

Reactions of C=C(CC)SO.CC#CC(=N)Cl

| product | barrier (kJ/mol) | kind |
|---|---|---|
| CC/C(CC(C)=C=C([NH-])Cl)=[S+]\O | 122 ± 4 | addition |
| C=C=C(CC(CC)SO)C(=N)Cl | 132 ± 4 | addition |

Reactions of C=C=C1BNC1.FP1CN1

| product | barrier (kJ/mol) | kind |
|---|---|---|
| C=C(C1BNC1)N1CP1F | 293 ± 3 | addition |

Reactions of C=CCNC(=O)CP(C)(C)=O

| product | barrier (kJ/mol) | kind |
|---|---|---|
| C=CCN/C(O)=C/P(C)(C)=O | 226 ± 3 | [1,3] hydrogen shift |
| C=CCNC(=O)C=P(C)(C)O | 236 ± 3 | [1,3] hydrogen shift |
| C=CCN=C=O.C=P(C)(C)O | 240 ± 3 |  |
| C=CCNC(=O)CP(=C)(C)O | 248 ± 3 | [1,3] hydrogen shift |
| CP(C)(=O)CC1(O)CC=CN1 | 300 ± 3 |  |

Reactions of C=CBOC.CN1CNOC1

| product | barrier (kJ/mol) | kind |
|---|---|---|
| C=CB(OC)OCN(C)CN | 226 ± 9 |  |

Reactions of C[C@]12O[C@H]1CC(N)=NP2Br

| product | barrier (kJ/mol) | kind |
|---|---|---|
| C=C1C(O)CC(N)=NP1Br | 241 ± 3 |  |
| CC1(O)C=CC(N)=NP1Br | 244 ± 3 |  |
| CC1C(=O)CC(N)=NP1Br | 253 ± 9 |  |
| C[C@]12O[C@H]1C=C(N)NP2Br | 311 ± 3 | [1,3] hydrogen shift |
| C[C@@H]1O[C@]1(C)P(Br)N=C=N | 396 ± 3 |  |